Calculated reactions, lowest barriers found (gas phase, no zero-point energy; reactants and products apart)

CC1(C=O)C=COC1=O
- C/C(=C/C=O)C(=O)C=O: activation energy 192 ± 2 kJ/mol; ΔE = 79 ± 2 kJ/mol
- CC(=O)/C(C=O)=C\C=O: activation energy 252 ± 2 kJ/mol; ΔE = 63 ± 2 kJ/mol
- CC(C=O)C(=C=O)C=O: activation energy 283 ± 2 kJ/mol; ΔE = 45 ± 2 kJ/mol
- C=C1C=COC1=O.C=O: activation energy 294 ± 2 kJ/mol; ΔE = 109 ± 2 kJ/mol  (loss of formaldehyde)
- Cc1ccoc1.O=C=O: activation energy 304 ± 2 kJ/mol; ΔE = -81 ± 2 kJ/mol  (loss of carbon dioxide)

C#COC(F)(S)C(=O)C#C
- C#CC(=O)C(F)=S.C=C=O: activation energy 88 ± 3 kJ/mol; ΔE = -98 ± 3 kJ/mol  (loss of ketene)
- C#C/C(OC=C=O)=C(/F)S: activation energy 135 ± 3 kJ/mol; ΔE = -44 ± 3 kJ/mol  ([3,3] sigmatropic shift)
- C#COC(F)=S.C=C=C=O: activation energy 192 ± 3 kJ/mol; ΔE = 57 ± 3 kJ/mol
- C#COC(=S)C(=O)C#C.F: activation energy 194 ± 3 kJ/mol; ΔE = 21 ± 3 kJ/mol  (loss of hydrogen fluoride)
- C#CC(=O)C1(F)OC(=C)S1: activation energy 233 ± 3 kJ/mol; ΔE = -138 ± 3 kJ/mol

C[Si@@H]1C(O)=NCC[C@@]1(C)Cl
- C[Si@@H]1C(=O)NCC[C@@]1(C)Cl: activation energy 136 ± 3 kJ/mol; ΔE = -35 ± 3 kJ/mol  ([1,3] hydrogen shift)
- C[Si@@H](Cl)[C@]1(C)CCN=C1O: activation energy 171 ± 3 kJ/mol; ΔE = -148 ± 3 kJ/mol
- CC1(C)CCN=C(O)[SiH]1Cl: activation energy 209 ± 3 kJ/mol; ΔE = -107 ± 3 kJ/mol
- C=C1CCN=C(O)[SiH]1C.Cl: activation energy 216 ± 3 kJ/mol; ΔE = 82 ± 3 kJ/mol  (loss of hydrogen chloride)
- CC1=CCN=C(O)[SiH]1C.Cl: activation energy 230 ± 3 kJ/mol; ΔE = 65 ± 3 kJ/mol  (loss of hydrogen chloride)
- CC1=[Si](C)C(O)=NCC1.Cl: activation energy 283 ± 3 kJ/mol; ΔE = 168 ± 3 kJ/mol  (loss of hydrogen chloride)
- C[SiH2]C(C)(Cl)CCN=C=O: activation energy 333 ± 3 kJ/mol; ΔE = 24 ± 3 kJ/mol

C=C(F)C=N.CCP(C)C=N
- CCP(C)C1NC=C(F)CN1: activation energy 110 ± 3 kJ/mol; ΔE = -102 ± 3 kJ/mol  ([4+2] cycloaddition)

N[SiH](N)CO.O=C1CC(F)C1
- N[Si](N)(CO)O[C@H]1C[C@@H](F)C1: activation energy 97 ± 3 kJ/mol; ΔE = -201 ± 3 kJ/mol  (addition)
- N[SiH](N)CO[C@]1(O)C[C@@H](F)C1: activation energy 132 ± 3 kJ/mol; ΔE = -56 ± 3 kJ/mol  (addition)
- CC(F)CC(=O)OC[SiH](N)N: activation energy 202 ± 3 kJ/mol; ΔE = -187 ± 3 kJ/mol

CC(N)(O)O/C=C\F
- CC(N)=O.O/C=C\F: activation energy 93 ± 2 kJ/mol; ΔE = -20 ± 2 kJ/mol
- CC(N)=O.O=CCF: activation energy 102 ± 2 kJ/mol; ΔE = -46 ± 2 kJ/mol
- CC(=N)O.O=CCF: activation energy 132 ± 2 kJ/mol; ΔE = -2 ± 2 kJ/mol
- C=C(N)O.O/C=C\F: activation energy 163 ± 2 kJ/mol; ΔE = 79 ± 2 kJ/mol
- CC(=O)O/C=C\F.N: activation energy 165 ± 2 kJ/mol; ΔE = -11 ± 2 kJ/mol  (loss of ammonia)